Calculated reaction energies (electronic energies, gas phase; reactants and products apart; machine-learned potential, ±0.03 eV)

{"reactant": "C=C[C@]1(F)C[C@]1(C)C(=C)C", "reactions_ev": [{"product": "CC1=C(C)CC(F)=CCC1", "reaction_energy": -1.06, "type": "[3,3] sigmatropic shift"}, {"product": "C=C1CCC[C@]2(F)C[C@]12C", "reaction_energy": -0.82}]}
{"reactant": "C=CCC(C#CO)(CO)N=C", "reactions_ev": [{"product": "C=CCC(O)=C=C(CO)N=C", "reaction_energy": -0.53, "type": "[3,3] sigmatropic shift"}, {"product": "C=CCC(=C=CO)N=C.C=O", "reaction_energy": 0.48, "type": "loss of formaldehyde"}, {"product": "C=N[C@]1(C#CO)CO[C@@H](C)C1", "reaction_energy": -0.52}, {"product": "C=CCC(C=C=O)(CO)N=C", "reaction_energy": -1.36}]}
{"reactant": "BrSC1C=C1.SSCBr", "reactions_ev": [{"product": "SSC[C@H]1[C@@H](Br)[C@H]1SBr", "reaction_energy": -2.08}]}
{"reactant": "C=C=C1OCC1=C=S", "reactions_ev": [{"product": "C1#CSCC#COC1", "reaction_energy": 0.85, "type": "[3,3] sigmatropic shift"}, {"product": "C=C1C(=O)C(=C)C1=S", "reaction_energy": -1.89, "type": "[3,3] sigmatropic shift"}, {"product": "C#CC1=C(C=S)CO1", "reaction_energy": -0.41, "type": "[1,5] hydrogen shift"}, {"product": "C=C1C(=S)C2=C1OC2", "reaction_energy": 0.93, "type": "ring closure (ring of 4)"}, {"product": "C=C=C=C=C=S.C=O", "reaction_energy": 0.68, "type": "retro-[2+2] cycloaddition"}, {"product": "C#CC1=C([C]S)CO1", "reaction_energy": 1.54, "type": "[1,6] hydrogen shift"}]}
{"reactant": "C#CC(C)(F)Br.CC(C)=NC#N", "reactions_ev": [{"product": "CC(F)=C=C/N=C(\\Br)N=C(C)C", "reaction_energy": -0.58}, {"product": "CC(F)(Br)C1=CN=C=NC1(C)C", "reaction_energy": -0.44, "type": "[4+2] cycloaddition"}, {"product": "C=C(C)N(C#N)C(=C)C(C)(F)Br", "reaction_energy": -1.12, "type": "addition"}, {"product": "CC(F)(Br)C#CC(C)(C)N=C=N", "reaction_energy": -0.63, "type": "addition"}]}
{"reactant": "CC1=CN=C(C)C1C", "reactions_ev": [{"product": "CC1=C(C)C(C)C=N1", "reaction_energy": 0.05, "type": "[1,5] hydrogen shift"}, {"product": "CC1=CC(C)(C)N=C1", "reaction_energy": -0.01, "type": "[1,5] shift of a group"}, {"product": "CC1=CC(C)(C)C=N1", "reaction_energy": 0.13, "type": "[1,5] shift of a group"}, {"product": "C=C1NC=C(C)C1C", "reaction_energy": 0.34, "type": "[1,3] hydrogen shift"}, {"product": "C=C1N=C[C@H](C)[C@@H]1C", "reaction_energy": 0.26, "type": "[1,5] hydrogen shift"}]}